Calculated relative energies of isomers, kcal/mol (electronic energies, gas phase; best shapes found; ±0.6 kcal/mol)

| isomer | energy |
|---|---|
| COC1=CC(=S)C(C)CC1 | 0.0 |
| C[C@H]1CC[C@]12C=C(S)CO2 | 19.5 |
| CCC(C)C(=C=C=S)OC | 33.5 |
| CO[C@]1(C=C=S)CC[C@@H]1C | 40.0 |

| isomer | energy |
|---|---|
| CN(C(N)=O)C(N)CN | 0.0 |
| CN1[C@H](N)CN[C@@]1(N)O | 12.4 |
| CNC(N)CNC(=N)O | 14.1 |
| CN(C(=N)O)C(N)CN | 16.2 |
| CNC(N)(O)NCC=N | 27.0 |

| isomer | energy |
|---|---|
| C/[NH+]=C(/C)OC | 0.0 |
| COC=[N+](C)C | 10.5 |
| C[N+](C)(C)C=O | 18.6 |
| C=[NH+]C(C)OC | 23.9 |

| isomer | energy |
|---|---|
| C/N=C(\C)CCBr | 0.0 |
| C/N=C(/C)CCBr | 1.7 |
| C/C(=C/CBr)CN | 2.8 |
| C=C(CN)CCBr | 3.1 |
| C[C@H](Br)[C@]1(C)CN1 | 9.4 |
| CC1(CCBr)CN1 | 11.5 |

| isomer | energy |
|---|---|
| CO/C=C(\C)CCC=N | 0.0 |
| CO/C=C(\C)C/C=C/N | 1.8 |
| C/N=C/C/C(C)=C/OC | 3.6 |
| CO/C=C(\C)CC1CN1 | 16.1 |

| isomer | energy |
|---|---|
| N#COC(=O)N=C=N | 0.0 |
| O=C=NC1N2C(=O)N12 | 35.5 |
| C#[N+]/N=C(\[O-])OC#N | 44.8 |
| N#COC(=O)N1C=N1 | 59.4 |